Computed reactions, easiest found (gas phase, electronic energies; reactants and products apart; closed-shell steps only; from a machine-learned potential)

product, barrier, reaction energy (eV)

C[C@H](C=S)NC[C@](N)(O)NS
C[C@@H]1[C@@H](S)N1C[C@](N)(O)NS	1.87 ± 0.03	0.51 ± 0.03
CC(C=S)NCC(=O)NS.N	1.92 ± 0.03	0.06 ± 0.03  (loss of ammonia)
C[C@H](C=S)NC[C@]([NH3+])(O)[N-]S	2.21 ± 0.04	1.75 ± 0.03  ([1,3] hydrogen shift)
CC(C=S)NC/C(N)=N\S.O	2.36 ± 0.03	0.37 ± 0.03  (loss of water)
CC(C=S)NC/C(O)=N/S.N	2.64 ± 0.03	0.52 ± 0.03  (loss of ammonia)
C[C@@H]1CSN[C@@](O)(NS)CN1	2.67 ± 0.03	-0.20 ± 0.03
C[C@H](CS)/N=C/[C@](N)(O)NS	2.68 ± 0.04	-0.12 ± 0.03
C=CNCC(N)(O)NS.C=S	3.03 ± 0.09	1.31 ± 0.03

---

CC(C)CC(O)Br
Br.CC(C)CC=O	1.22 ± 0.02	0.55 ± 0.02  (loss of hydrogen bromide)
Br.CC(C)/C=C/O	1.74 ± 0.02	0.94 ± 0.02  (loss of hydrogen bromide)
Br.CC(C)/C=C\O	1.80 ± 0.02	0.92 ± 0.02  (loss of hydrogen bromide)
CC(C)C(O)CBr	2.96 ± 0.03	0.12 ± 0.02
CC(C)/C=C/Br.O	3.43 ± 0.02	0.74 ± 0.02  (loss of water)

---

CC(C)(F)[BH2-][OH+]C(F)[SiH3]
CC(C)(F)[BH2-]/[O+]=C\[SiH3].F	1.81 ± 0.03	0.32 ± 0.03  (loss of hydrogen fluoride)
CC(C)(F)BO.FC[SiH3]	2.46 ± 0.03	-1.44 ± 0.03

---

C/C=C1\NNNC1O
CCC(=N)C(O)N=N	1.85 ± 0.03	-0.72 ± 0.02
C/C=C(\N=N)C(N)O	2.55 ± 0.02	-0.59 ± 0.03

---

C=C(C#N)C#N.CN1N[SiH]1C
C=C(C#N)C1=N[SiH](C)N(C)N1	0.88 ± 0.04	-2.43 ± 0.03
CC(=C=N[Si]1(C)NN1C)C#N	1.59 ± 0.03	-1.44 ± 0.03  (addition)
CN1N(C(C)(C#N)C#N)[SiH]1C	2.10 ± 0.03	-0.91 ± 0.03  (addition)

---

CCC(S)OC.NCC(Cl)C=O
CC[C@H](S)OCOC[C@@H](Cl)CN	3.00 ± 0.04	-0.45 ± 0.04  (addition)
CC[C@H](S)OC[C@@H](O)[C@@H](Cl)CN	3.39 ± 0.04	-0.74 ± 0.04  (addition)

---

C=C=C1C=CSCC1=O
C=C=C1C=CSC=C1O	2.80 ± 0.03	0.13 ± 0.03  ([1,3] hydrogen shift)
C=C1C2=CC1SCC2=O	3.11 ± 0.03	1.74 ± 0.03  (ring closure (ring of 4))
C=C=C1C(=C)OC1C=S	3.42 ± 0.03	1.91 ± 0.03  ([3,3] sigmatropic shift)
C=Cc1cc[s+]cc1[O-]	3.49 ± 0.09	-0.42 ± 0.03  ([1,4] hydrogen shift)

---

C=C[C@]1(C)C=N[C@]1(N)C(=O)Cl
C=C/C(C)=C/N=C(/N)C(=O)Cl	0.51 ± 0.03	-0.85 ± 0.03  (ring opening)
C=CC(C)(C=N)C(=N)C(=O)Cl	3.61 ± 0.03	-0.44 ± 0.03

---

CN1/C(=C(/F)OC#CS)C1O
CN(C=O)/C=C(/F)OC#CS	1.85 ± 0.03	-1.81 ± 0.03
C=N/C(CO)=C(/F)OC#CS	1.92 ± 0.04	-0.89 ± 0.03

---

C/C(Cl)=C1/CSCC(=N)S1
C=C(SC(=N)C=S)C(C)Cl	2.32 ± 0.03	0.86 ± 0.03
CC(Cl)C(=S)CSCC#N	2.37 ± 0.03	0.14 ± 0.03
C/C(Cl)=C(\S)CSCC#N	2.37 ± 0.03	0.24 ± 0.03

---

C=C1[SiH2]C(NN(C)C)C1=O
CC(=C=O)[SiH2]/C=N\N(C)C	2.14 ± 0.03	-0.62 ± 0.03
CN(C)CC(=C=O)[SiH2]C=N	3.12 ± 0.09	-1.16 ± 0.03

---

C=C1CCCS1.CNC1=CCN1
CNC1=NC[C@H]1C[C@H]1CCCS1	1.24 ± 0.04	-1.60 ± 0.04  (addition)
C=C1CCCS1.CNC1=NCC1	2.78 ± 0.09	-0.62 ± 0.04  (hydrogen shift, carried by another molecule)